Loss of propene: 10 computed examples (electronic energies, gas phase; products apart; closed-shell steps only; from a machine-learned potential)

(barrier, reaction energy; eV)
C=CCCC(C=C)P(C)C | C=CC.C=CC(=C)P(C)C | 2.32 ± 0.03 | 0.85 ± 0.03
C=CCCCCBr | C=CC.C=CCBr | 2.52 ± 0.02 | 1.05 ± 0.02
C=CCCCC(Br)Oc1ccccc1 | C=CC.C=CC(Br)Oc1ccccc1 | 2.58 ± 0.04 | 1.22 ± 0.04
C#CC(Br)CCC | C=C=CBr.C=CC | 2.60 ± 0.02 | 1.11 ± 0.02
C=CCCCBr | C=CBr.C=CC | 2.61 ± 0.02 | 1.16 ± 0.02
C=CCCC(C=C)OC | C=CC.C=CC(=C)OC | 2.64 ± 0.02 | 0.63 ± 0.02
C=CC(=C)C(C)(Cl)C(C)C | C=C/C(C)=C(\C)Cl.C=CC | 2.68 ± 0.03 | 0.86 ± 0.03
C=CC[Si](C)(C)Cl | C=CC.C=[Si](C)Cl | 2.69 ± 0.02 | 2.50 ± 0.02
C=CCC(Br)CCSC | C=CC.CSC/C=C\Br | 2.77 ± 0.03 | 1.14 ± 0.03
CCOC(=C=NC)SC(C)C | C=CC.CCOC(S)=C=NC | 3.07 ± 0.03 | 1.16 ± 0.03